Computed reactions, easiest found (gas phase, no zero-point energy; relative to separate molecules; products apart, ions in contact; closed-shell steps only)

product, barrier, reaction energy (kcal/mol)

Start: CS/C=C/CO.OCC(F)(Cl)Cl
CSC(CCO)OCC(F)(Cl)Cl	45 ± 1	-17 ± 1
CSCC(CO)OCC(F)(Cl)Cl	53 ± 1	-12 ± 1
CS[C@@H](O)[C@@H](CO)CC(F)(Cl)Cl	86 ± 1	-25 ± 1
CS[C@@H](CCO)[C@H](O)C(F)(Cl)Cl	90 ± 1	-21 ± 1
Start: CN1OCN=NC1(N)Br
C/N=C(/N)Br.C=O.N#N	31 ± 1	-67 ± 1
C[NH+]1OCN=NC1=N.[Br-]	55 ± 1	36 ± 1
CN(OCN=N)C(=N)Br	58 ± 1	14 ± 1
Br.CN1OC=NN=C1N	60 ± 1	3 ± 1
Start: OBC12CC(O)=C1C2
O=C1C[C@@]2(BO)C[C@@H]12	25 ± 1	-52 ± 1
C=C(BO)CC#CO	32 ± 1	-23 ± 1
C=C1[C@]2(BO)C[C@]12O	33 ± 1	-19 ± 1
C=C(O)C1=C(BO)C1	34 ± 1	-26 ± 1
Start: CCNC(=O)[C@@]1(C)C[C@@H]1O
CC/N=C(/O)[C@@]1(C)C[C@@H]1O	50 ± 1	17 ± 1
C=C.C[C@]1(C(=N)O)C[C@@H]1O	66 ± 1	37 ± 1
C=C.C[C@]1(C(N)=O)C[C@@H]1O	89 ± 1	22 ± 1
Start: C=C1NCON1.CC1=NC(=O)C1=S
CC1=NC(O)(CC2=NOCN2)C1=S	3 ± 1	-33 ± 1
C=C1N=C(O)C1=S.CC1=NCON1	19 ± 1	-2 ± 1
C=C1NCON1C(=S)C(=O)/N=C/C	49 ± 1	-29 ± 1
Start: COC[S+](C)OC(C)(C)C
CC(C)=O.CSC[O+](C)C	124 ± 1	10 ± 1
Start: B1C=COC1.CC(C)SC=S
CC(C)SC(S)C1=CBCO1	67 ± 1	-19 ± 1
CC(C)SC(=S)C1CBCO1	70 ± 1	-11 ± 1
Start: CCC1=C(C)ON1
CCC(=N)C(C)=O	19 ± 1	-61 ± 1
Start: NCSCC#CC(=O)Br
C=C=CC(=O)Br.NC=S	35 ± 1	-1 ± 1
NCSCC(Br)=C=C=O	39 ± 1	5 ± 1
C=N.O=C(Br)C#CCS	46 ± 1	24 ± 1
Br.NCSC=C=C=C=O	46 ± 1	27 ± 1
C=C=C(SCN)C(=O)Br	61 ± 1	-6 ± 1
NCSC=C=C=C(O)Br	68 ± 1	23 ± 1
Start: NC1=NC=NCC1
N=C1CCN=CN1	45 ± 1	-1 ± 1
C=N/C=N\C(=C)N	46 ± 1	35 ± 1
NC1CC=NC=N1	50 ± 1	15 ± 1
NC1=CCNC=N1	54 ± 1	8 ± 1
NC1=N[CH-][NH+]=CC1	69 ± 1	29 ± 1
N=C1CCNC=N1	76 ± 1	1 ± 1
CC1(N)C=NC=N1	82 ± 1	11 ± 1
CC/N=C\N=C=N	94 ± 1	24 ± 1
Start: C=C1CC1(N)CN
C=N.CC1=C(N)C1	62 ± 1	31 ± 1
C=C1C=C1CN.N	64 ± 1	32 ± 1
C=C1CC1([NH3+])[CH-]N	76 ± 1	70 ± 1
NCC1=C(CN)C1	88 ± 2	15 ± 1
Start: C=CC(=O)N(O)CN
NCN1[OH+]CC=C1[O-]	51 ± 1	50 ± 1
C=CC(=O)/N=C\N.O	71 ± 1	-33 ± 1
C=CC1(O)NCN1O	77 ± 1	26 ± 1